Computed reactions, easiest found (electronic energies, gas phase; relative to separate molecules; products in contact; closed-shell steps only; ±0.6 kcal/mol)

From C[NH+](C)CC=O
→ C=CO.C=[NH+]C: energy change 22.3 kcal/mol, activation energy 68.0 kcal/mol

From N=C=NC=O.OCPS
→ N=C(/N=C\O)SPCO: energy change -21.5 kcal/mol, activation energy 16.2 kcal/mol
→ N=C/N=C\OP(S)CO: energy change -24.0 kcal/mol, activation energy 23.1 kcal/mol
→ N=CN(C=O)P(S)CO: energy change -36.2 kcal/mol, activation energy 39.6 kcal/mol
→ N=C(/N=C\O)C(O)PS: energy change -25.6 kcal/mol, activation energy 43.9 kcal/mol